Calculated reactions (electronic energies, gas phase; relative to separate molecules; machine-learned potential)

product, barrier (kcal/mol)

**CC[C@@H]1CC[Si@@H](O)C1=O**
CCC(C=O)CC[Si-]=[OH+]	51 ± 1
C=C.OC1=CCC[SiH]1O	57 ± 1
CC/C=C/C[SiH](O)C=O	65 ± 1
CCC(C=O)CC[SiH]=O	67 ± 1
CCC1CC[Si](O)=C1O	70 ± 1
CCC1=C(O)[SiH](O)CC1	71 ± 1
CCCCC[Si](O)=C=O	74 ± 1


**C1=NCCC2C=C12**
C=CC=C=CN=C	27 ± 1
C1=NC=C2CC2C1	35 ± 1
C1=[NH+][CH-]C2=CC2C1	63 ± 1
C1=CCCC=NC=1	70 ± 1
C1=C2C=C2CCN1	72 ± 1


**NCC(Cl)PN**
NCC=[PH](N)Cl	44 ± 1
NPC1C[NH2+]1.[Cl-]	45 ± 1
NCCP(N)Cl	48 ± 1
C=C(Cl)PN.N	63 ± 1
CN.N/P=C\Cl	81 ± 2
C=N.NPCCl	106 ± 1


**CC(=S)[C@@H]1C[C@@H](F)O1**
C=CC(C)=S.O=CF	52 ± 2
C[C@H]1S[C@@H]1CC(=O)F	62 ± 1


**CC(F)N1C=N1**
C/C(F)=N\C=N	27 ± 2
C/C=[N+]1\[N-]C1F	51 ± 1
C1=NN1.C=CF	51 ± 1


**C/C=N/C=C/F.C1=NC2=C1ON2**
C/C=N/[C@@H]1[C@@H](F)[C@@H]2N3[C@]14NO[C@@]234	13 ± 1